Computed reactions and barriers (gas phase, electronic energies; products apart; from a machine-learned potential, ±0.5 kcal/mol)

C=C1N(O)[C:1]1=C=[CH:2][O:3][CH3:4]>>C=C1N(O)[CH:1]1C#[CH:2].[O:3]=[CH2:4]
broken C2–O3, C4–H5; formed C1–H5
barrier 52.5 kcal/mol, ΔE = 7.1 kcal/mol

---

CC(N)CC(=[NH:1])[SH:2]>>CC(N)CC([NH2:1])=[S:2]
broken S2–H3; formed N1–H3
barrier 31.1 kcal/mol, ΔE = -9.5 kcal/mol

C[CH:1]([NH2:2])[CH2:3]C(S)=[NH:4]>>C[CH:1]=[NH:2].SC(=[CH2:3])[NH2:4]
broken C1–C3, N2–H5; formed N4–H5
barrier 44.7 kcal/mol, ΔE = 25.6 kcal/mol

CC(N)C[C:1](=[NH:2])[SH:3]>>CC(N)C[C:1]#[N:2].[SH2:3]
broken C1–S3, N2–H4; formed S3–H4
barrier 56.2 kcal/mol, ΔE = 5.6 kcal/mol

C[CH:1]([NH2:2])[CH2:3]C(=N)S>>C/[CH:1]=[CH:3]/C(=N)S.[NH3:2]
broken C1–N2, C3–H4; formed N2–H4
barrier 63.1 kcal/mol, ΔE = 14.6 kcal/mol

CC(N)[CH2:1][C:2](=N)[SH:3]>>CC(N)[CH3:1].N=[C:2]=[S:3]
broken C1–C2, S3–H4; formed C1–H4
barrier 74.6 kcal/mol, ΔE = 6.5 kcal/mol